Calculated reaction energies (gas phase, electronic energies; products apart; closed-shell steps only; from a machine-learned potential, ±0.4 kcal/mol)

reactant: CCC#C[C@H](C)C[C@H](C)O
product: CC/C=C1/O[C@@H](C)C[C@H]1C
reaction energy: -22.4 kcal/mol

reactant: CCC#C[C@H](C)C[C@H](C)O
product: C/C=C/C(C)C#CCC.O
reaction energy: 15.6 kcal/mol

reactant: CCC#C[C@H](C)C[C@H](C)O
product: CCC1=C[C@H](C)C[C@H](C)O1
reaction energy: -28.8 kcal/mol

reactant: CCC#C[C@H](C)C[C@H](C)O
product: C.CCC#CC(C)CC=O
reaction energy: 13.2 kcal/mol

reactant: CCC#C[C@H](C)C[C@H](C)O
product: CC=O.CCC#CC(C)C
reaction energy: 15.2 kcal/mol

reactant: CCC#C[C@H](C)C[C@H](C)O
product: CC/C=C1/[C@H]([C@H](C)O)[C@H]1C
reaction energy: 6.3 kcal/mol

reactant: C=C1CCCC1OCF
product: CC1=CCCC1.O=CF
reaction energy: -5.0 kcal/mol

reactant: C=C1CCCC1OCF
product: FCOCC1=CCCC1
reaction energy: 0.2 kcal/mol

reactant: C=C1CCCC1OCF
product: C=CC/C(C)=C/OCF
reaction energy: 16.0 kcal/mol

reactant: C=C1CCCC1OCF
product: C=C1CCCC1=O.CF
reaction energy: 6.4 kcal/mol

reactant: C=C1CCCC1OCF
product: C=CC(OCF)C(=C)C
reaction energy: 16.6 kcal/mol